Calculated reactions, lowest barriers found (gas phase, no zero-point energy; products apart; closed-shell steps only; from a machine-learned potential)

{"reactant": "CC/C=C/OCO", "reactions_kcal_mol": [{"product": "C=O.CCCC=O", "barrier": 36.2, "reaction_energy": 6.4, "error": 0.3, "type": "loss of formaldehyde"}, {"product": "CCC1COCO1", "barrier": 71.8, "reaction_energy": -7.9, "error": 0.3}, {"product": "C#CCC.OCO", "barrier": 83.0, "reaction_energy": 27.1, "error": 0.3}]}
{"reactant": "CC1CC(=O)/C1=C/Cl", "reactions_kcal_mol": [{"product": "C=CC.O=C=C=CCl", "barrier": 62.0, "reaction_energy": 41.8, "error": 0.6, "type": "retro-[2+2] cycloaddition"}, {"product": "CC(C=C=O)/C=C\\Cl", "barrier": 78.5, "reaction_energy": 4.7, "error": 0.6}, {"product": "CC1C=C(O)/C1=C/Cl", "barrier": 82.9, "reaction_energy": 14.0, "error": 0.6}]}